Easiest reactions found, calculated (gas phase, no zero-point energy; relative to separate molecules; machine-learned potential)

reaction, reaction energy, barrier (kcal/mol)
N#C[C@@]12ON[C@@H]1O2 >> N#C/C([O-])=C\[NH+]=O  -38.5 ± 0.5  13.9 ± 0.5
N#C[C@@]12ON[C@@H]1O2 >> N#C[C]ONC=O  8.9 ± 0.5  30.7 ± 0.6
N#C[C@@]12ON[C@@H]1O2 >> N#CC(=O)OC=N  -80.7 ± 0.5  33.2 ± 2.1
N#C[C@@]12ON[C@@H]1O2 >> N#CC1(O)C=NO1  -24.9 ± 0.5  55.2 ± 0.5
C#CC(O)PN.S=NC1CN1 >> C=C(S/N=C1/CN1)C(O)PN  -48.4 ± 2.1  21.5 ± 2.1